Lowest calculated barriers found (gas phase, no zero-point energy; products in contact; machine-learned potential)

# CN(C)/C=C/O[N+](=O)[O-]

| product | reaction energy (kJ/mol) | barrier (kJ/mol) | kind |
|---|---|---|---|
| C[N+](C)=CC=O.O=N[O-] | +17 ± 9 | 19 ± 3 | dissociation |